Reactions found by calculation (electronic energies, gas phase; products apart; closed-shell steps only; from a machine-learned potential, ±0.7 kcal/mol)

reactant: NNC/[C:3](N)=[C:2](/N)C[NH2:1]
product: NNC[C@H:3](N)[C@:2]1(N)C[NH:1]1
bonds: broken N1-H4; formed N1-C2, C3-H4
barrier: 65.8 kcal/mol
reaction energy: 13.2 kcal/mol

reactant: NC/C(N)=C(/N)[CH2:1][NH:2][NH2:3]
product: NC/C(N)=C(/N)[CH:1]=[NH:2].[NH3:3]
bonds: broken C1-H4, N2-N3; formed N3-H4
barrier: 71.4 kcal/mol
reaction energy: -22.3 kcal/mol

reactant: NC/C(N)=C(/[NH2:1])[CH2:2]NN
product: NC/C(N)=C(/[NH3+:1])[CH-:2]NN
bonds: broken C2-H3; formed N1-H3
barrier: 80.4 kcal/mol
reaction energy: 54.1 kcal/mol

reactant: CC[C:2](C=O)(C(N)=[CH2:1])[CH2:3][OH:4]
product: CC/[C:2](C=O)=C(/N)[CH3:1].[CH2:3]=[O:4]
bonds: broken C2-C3, O4-H5; formed C1-H5
barrier: 28.5 kcal/mol
reaction energy: 7.6 kcal/mol

reactant: C=C(N)[C:1](C=[O:2])(CC)[CH2:3][OH:4]
product: C=C(N)/[C:1](=C/[OH:2])CC.[CH2:3]=[O:4]
bonds: broken C1-C3, O4-H5; formed O2-H5
barrier: 38.3 kcal/mol
reaction energy: 24.8 kcal/mol

reactant: C=C(N)C(CC)(C[OH:3])[CH:1]=[O:2]
product: C=C(N)[C@@]1(CC)C[O:3][C@@H:1]1[OH:2]
bonds: broken O3-H4; formed C1-O3, O2-H4
barrier: 52.0 kcal/mol
reaction energy: 10.8 kcal/mol

reactant: C=C(C(CC)(CO)[CH:2]=[O:3])[NH2:1]
product: C=C1[C@@](CC)(CO)[C@H:2]([OH:3])[NH:1]1
bonds: broken N1-H4; formed N1-C2, O3-H4
barrier: 57.2 kcal/mol
reaction energy: 11.0 kcal/mol

reactant: CCC(C=O)(CO)C(=[CH2:1])[NH2:2]
product: CCC(C=O)(CO)C([CH3:1])=[NH:2]
bonds: broken N2-H3; formed C1-H3
barrier: 67.4 kcal/mol
reaction energy: -4.1 kcal/mol

reactant: CCC(C=O)(C[OH:3])[C:2](N)=[CH2:1]
product: CC[C@@]1(C=O)C[O:3][CH2:1][C@H:2]1N
bonds: broken O3-H4; formed C1-O3, C2-H4
barrier: 84.5 kcal/mol
reaction energy: -1.9 kcal/mol

reactant: CO[C:1](SCCS)([CH3:2])[Cl:3]
product: CO[C:1](SCCS)=[CH2:2].[ClH:3]
bonds: broken C1-Cl3, C2-H4; formed Cl3-H4
barrier: 24.8 kcal/mol
reaction energy: 17.9 kcal/mol

reactant: CO[C:1](C)([Cl:2])[S:3][CH2:4]CS
product: CO[C:1](C)=[S:3].SC[CH2:4][Cl:2]
bonds: broken C1-Cl2, S3-C4; formed Cl2-C4
barrier: 70.9 kcal/mol
reaction energy: 6.0 kcal/mol

reactant: C[O:1][C:2](Cl)(SCCS)[CH3:3]
product: C[OH:1].SCCS[C:2](Cl)=[CH2:3]
bonds: broken O1-C2, C3-H4; formed O1-H4
barrier: 73.0 kcal/mol
reaction energy: 22.9 kcal/mol

reactant: C[O:1][C:2](C)(Cl)[S:3][CH2:4]CS
product: C[C:2](Cl)=[S:3].C[O:1][CH2:4]CS
bonds: broken O1-C2, S3-C4; formed O1-C4
barrier: 73.7 kcal/mol
reaction energy: 21.1 kcal/mol

reactant: COC(C)(Cl)S[CH2:1][CH2:2][SH:3]
product: COC(C)(Cl)S[CH:1]=[CH2:2].[SH2:3]
bonds: broken C1-H4, C2-S3; formed S3-H4
barrier: 75.2 kcal/mol
reaction energy: 22.9 kcal/mol

reactant: CCCC([O:3][C:2](=O)[CH2:1]CF)=[O:4]
product: CCCC(=[O:3])[OH:4].O=[C:2]=[CH:1]CF
bonds: broken C1-H5, C2-O3; formed O4-H5
barrier: 38.1 kcal/mol
reaction energy: 25.2 kcal/mol

reactant: CC[CH2:4][C:3](=O)[O:2]C(CCF)=[O:1]
product: CC[CH:4]=[C:3]=O.FCCC([OH:1])=[O:2]
bonds: broken O2-C3, C4-H5; formed O1-H5
barrier: 39.9 kcal/mol
reaction energy: 26.5 kcal/mol

reactant: CCCC(=O)OC(=O)[CH2:1][CH2:2][F:3]
product: CCCC(=O)OC(=O)[CH:1]=[CH2:2].[FH:3]
bonds: broken C1-H4, C2-F3; formed F3-H4
barrier: 59.6 kcal/mol
reaction energy: 12.3 kcal/mol

reactant: CCCC(=O)OC([CH2:1]CF)=[O:2]
product: CCCC(=O)O/C(=[CH:1]/CF)[OH:2]
bonds: broken C1-H3; formed O2-H3
barrier: 73.0 kcal/mol
reaction energy: 15.9 kcal/mol